Isomers by computed energy, kcal/mol (gas phase, no zero-point energy; best shapes found)

| isomer | energy |
|---|---|
| CN1COCCC1Cl | 0.0 |
| C[C@@H]1OCN(C)[C@H]1Cl | 1.9 ± 0.6 |
| C=CC(Cl)N(C)CO | 14.3 ± 0.6 |

| isomer | energy |
|---|---|
| S=Cc1ccncc1 | 0.0 |
| S=C[C@]12[C@@H]3[C@H]1C=N[C@@H]32 | 63.3 ± 0.6 |
| S=CC1=C=CN=CC1 | 70.7 ± 0.6 |

| isomer | energy |
|---|---|
| Cc1ccc([C@@H]2CC[C@@H]([N+](=O)[O-])C2=O)cc1 | 0.0 |
| Cc1ccc([C@@H]2CC[C@@H](ON=O)C2=O)cc1 | 1.3 ± 1.1 |
| Cc1ccc(C2CC/C(=[N+](\[O-])O)C2=O)cc1 | 1.8 ± 1.1 |
| Cc1ccc(C2CCC=[N+]([O-])OC2=O)cc1 | 11.9 ± 1.1 |
| Cc1ccc(C2CCO[N+]([O-])=CC2=O)cc1 | 23.1 ± 1.1 |

| isomer | energy |
|---|---|
| C=C(CO)CC(=N)OC | 0.0 |
| COC1=NC(C)(CO)C1 | 4.1 ± 0.6 |
| C=C(/N=C(/C)CO)OC | 12.5 ± 0.6 |
| CO[C@@]12C[C@@](C)(CO1)N2 | 13.6 ± 0.7 |

| isomer | energy |
|---|---|
| C[C@@H]1OC(=S)[C@H](C)[C@H](N)O1 | 0.0 |
| C/C=C/OC(C)SC(N)=O | 1.0 ± 0.7 |
| C/C=C/OC(C)OC(N)=S | 5.6 ± 0.7 |
| C[C@@H]1OC[C@H](C)SC(=N)O1 | 7.9 ± 0.7 |
| C/C=C/OC(C)OC(=N)S | 20.2 ± 0.7 |

| isomer | energy |
|---|---|
| O=C(O)C[C@@H]1CC[C@@H]([N+](=O)[O-])C1=O | 0.0 |
| O=NO[C@@H]1CC[C@@H](CC(=O)O)C1=O | 0.5 ± 0.9 |
| O=C(O)CC1CC/C(=[N+](\[O-])O)C1=O | 2.3 ± 0.9 |

| isomer | energy |
|---|---|
| C[C@@H](F)[C@]1(C)/C(=C\N=O)N1N | 0.0 |
| C[C@@H](F)[C@]1(NN)CC1=C=NO | 5.5 ± 0.8 |
| C[C@@H](F)[C@]1(C)C(=C=NO)N1N | 8.7 ± 0.8 |
| C[C@@H](F)[C@](C)(C#CN=O)NN | 10.3 ± 0.8 |

| isomer | energy |
|---|---|
| CC1(N)POC1=O | 0.0 |
| CC(=N)C(=O)OP | 1.6 ± 0.5 |
| C=C(N)C(=O)OP | 2.1 ± 0.5 |
| NC(=C=O)C[PH2]=O | 15.8 ± 0.5 |
| C=C(N)C1(O)OP1 | 27.9 ± 0.5 |
| C=C1NC1(O)OP | 52.9 ± 0.5 |
| NC1=CC1(O)OP | 56.1 ± 0.5 |

| isomer | energy |
|---|---|
| C[C@]1(O)SS[C@H](F)[C@@H]1O | 0.0 |
| CC(=O)[C@@H](O)[C@@H](F)SS | 2.1 ± 0.7 |
| C=C(O)[C@@H](O)[C@@H](F)SS | 13.2 ± 0.7 |

| isomer | energy |
|---|---|
| [SiH3]OC1=CCCC1 | 0.0 |
| O=C1CCCC1[SiH3] | 9.3 ± 0.5 |
| OC1=C([SiH3])CCC1 | 17.1 ± 0.5 |
| OC1=CCCC1[SiH3] | 22.1 ± 0.5 |
| CCCC([SiH3])=C=O | 24.1 ± 0.5 |
| O=C=CCCC[SiH3] | 32.9 ± 0.5 |
| [OH+]=C1CCCC1[SiH2-] | 51.0 ± 0.5 |
| O=CCCCC=[SiH2] | 52.3 ± 0.5 |